Calculated reactions, lowest barriers found (gas phase, no zero-point energy; products apart; closed-shell steps only; machine-learned potential, ±0.8 kcal/mol)

**CC/C(O[SiH2]C)=C1\N=CCO1**
* CCC(=C=NCC=O)O[SiH2]C, reaction energy +24.6 kcal/mol   barrier 66.0 kcal/mol
* CCC(O[SiH2]C)c1ncco1, reaction energy -15.4 kcal/mol   barrier 70.7 kcal/mol  ([1,5] hydrogen shift)
* CC/C(O[SiH2]C)=C1\[N-]C=C[OH+]1, reaction energy +62.8 kcal/mol   barrier 79.9 kcal/mol  ([1,2] hydrogen shift)
* C/C=C(\O[SiH2]C)C1=NCCO1, reaction energy -8.0 kcal/mol   barrier 84.7 kcal/mol  ([1,5] hydrogen shift)
* CC=C=C1N=CCO1.C[SiH2]O, reaction energy +32.3 kcal/mol   barrier 87.4 kcal/mol